Easiest reactions found, calculated (gas phase, no zero-point energy; products apart; closed-shell steps only)

{
 "reactant": "CC(C)(F)[C@]1(C)O[C@@H]1O",
 "reactions_kcal_mol": [
  {
   "product": "CC(C)(F)C(C)(O)C=O",
   "reaction_energy": -16.3,
   "barrier": 40.5,
   "error": 0.6
  },
  {
   "product": "CC(O)C(=O)C(C)(C)F",
   "reaction_energy": -18.1,
   "barrier": 56.5,
   "error": 0.6
  },
  {
   "product": "C=C(C(O)O)C(C)(C)F",
   "reaction_energy": -6.1,
   "barrier": 62.0,
   "error": 0.6
  },
  {
   "product": "C=C(C)[C@]1(C)O[C@@H]1O.F",
   "reaction_energy": 15.3,
   "barrier": 63.5,
   "error": 0.6,
   "type": "loss of hydrogen fluoride"
  }
 ]
}
{
 "reactant": "C/C=C1\\CSCC1C",
 "reactions_kcal_mol": [
  {
   "product": "C=CC(=C)C(C)CS",
   "reaction_energy": 17.4,
   "barrier": 67.6,
   "error": 0.6
  }
 ]
}
{
 "reactant": "C#CN/C(N=O)=C(/C)Br",
 "reactions_kcal_mol": [
  {
   "product": "C#CN/C(=N/O)C(=C)Br",
   "reaction_energy": -8.8,
   "barrier": 26.2,
   "error": 0.7,
   "type": "[1,5] hydrogen shift"
  },
  {
   "product": "CC1(Br)C=C=[NH+]/C1=N\\[O-]",
   "reaction_energy": 16.4,
   "barrier": 45.4,
   "error": 2.1,
   "type": "ring closure (ring of 5)"
  },
  {
   "product": "C=C(Br)C1(N=O)NC1=C",
   "reaction_energy": 5.1,
   "barrier": 56.5,
   "error": 0.7
  }
 ]
}
{
 "reactant": "CC1C=CCN=C=C1O",
 "reactions_kcal_mol": [
  {
   "product": "CC1C=CCN=CC1=O",
   "reaction_energy": -36.8,
   "barrier": 39.4,
   "error": 0.6,
   "type": "[1,3] hydrogen shift"
  },
  {
   "product": "C[C@H]1C=CC=N[C][C@@H]1O",
   "reaction_energy": 6.0,
   "barrier": 50.0,
   "error": 0.7,
   "type": "[1,4] hydrogen shift"
  },
  {
   "product": "C=CCC(C)C(=O)C#N",
   "reaction_energy": -39.1,
   "barrier": 63.1,
   "error": 0.7
  }
 ]
}
{
 "reactant": "C=CC(C)(O)CC",
 "reactions_kcal_mol": [
  {
   "product": "C/C=C(/C)O.C=C",
   "reaction_energy": 21.8,
   "barrier": 59.9,
   "error": 0.3,
   "type": "loss of ethylene"
  },
  {
   "product": "C=CC(=C)CC.O",
   "reaction_energy": 11.7,
   "barrier": 70.4,
   "error": 0.3,
   "type": "loss of water"
  },
  {
   "product": "C=C=C(C)CC.O",
   "reaction_energy": 24.0,
   "barrier": 79.1,
   "error": 0.3,
   "type": "loss of water"
  },
  {
   "product": "CC[C@]1(C)C[C@@H]1O",
   "reaction_energy": 9.0,
   "barrier": 79.9,
   "error": 2.0
  },
  {
   "product": "C=C.CCC(C)=O",
   "reaction_energy": 11.2,
   "barrier": 86.7,
   "error": 0.3,
   "type": "loss of ethylene"
  }
 ]
}
{
 "reactant": "CC1(Cl)C=CO1",
 "reactions_kcal_mol": [
  {
   "product": "C/C(Cl)=C\\C=O",
   "reaction_energy": -24.8,
   "barrier": 23.6,
   "error": 0.5,
   "type": "ring opening"
  },
  {
   "product": "C/C(Cl)=C/C=O",
   "reaction_energy": -25.5,
   "barrier": 30.9,
   "error": 0.4,
   "type": "ring opening"
  },
  {
   "product": "CC1=CC(Cl)O1",
   "reaction_energy": -2.4,
   "barrier": 56.8,
   "error": 0.5,
   "type": "[1,3] shift of a group"
  },
  {
   "product": "C=C1C=CO1.Cl",
   "reaction_energy": 21.1,
   "barrier": 57.0,
   "error": 0.4,
   "type": "loss of hydrogen chloride"
  },
  {
   "product": "C#C.CC(=O)Cl",
   "reaction_energy": 6.0,
   "barrier": 68.9,
   "error": 0.4,
   "type": "retro-[2+2] cycloaddition"
  }
 ]
}